Loss of isocyanic acid, calculated barrier and reaction energy (gas phase, no zero-point energy; products apart; closed-shell steps only; ±0.03 eV)

barrier, reaction energy in eV
N=C1ON=CC1(F)F>>N=C=C(F)F.N=C=O  3.20  0.20
C[SiH2]C(C)(C)OC(N)=O>>C[SiH2]C(C)(C)O.N=C=O  2.42  1.08
C[C@H]1C[C@]1(F)CC(=N)O>>C[C@H]1C[C@@]1(C)F.N=C=O  3.90  0.18
C=C(C)C(C)(CN)C(=N)O>>CC(C)=C(C)CN.N=C=O  1.81  0.19